Loss of methanethiol: 4 computed examples (gas phase, electronic energies; products apart; closed-shell steps only; machine-learned potential, ±3 kJ/mol)

barrier, reaction energy in kJ/mol
CS[C@]1(C)CCC[Si@H]1C → C=C1CCC[SiH]1C.CS: 281, 103
CC[C@](N)(O[C@@H](F)SC)SC → CCC(=N)OC(F)SC.CS: 229, 50
CSC/C(=N\O)OC=N → C=C(N=O)OC=N.CS: 220, 169
CN(BO)CS → C=NBO.CS: 408, 124